Calculated reaction energies (gas phase, no zero-point energy; relative to the pair in contact; products in contact; ±0.6 kcal/mol)

From CO.N=CC=[N+]([O-])[O-]

| product | reaction energy (kcal/mol) | kind |
|---|---|---|
| CO.[NH2+]=C=CN([O-])[O-] | 31.7 |  |